Easiest reactions found, calculated (gas phase, electronic energies; products apart; machine-learned potential)

**CC[C@H](F)S[C@@H](Br)C[C@H](C)Br**
- Br.CC[C@H](F)S/C=C/[C@H](C)Br: barrier 44.1 ± 0.8 kcal/mol, ΔE 20.2 ± 0.8 kcal/mol  (loss of hydrogen bromide)
- Br.C=CC[C@H](Br)S[C@@H](F)CC: barrier 57.3 ± 0.8 kcal/mol, ΔE 23.9 ± 0.8 kcal/mol  (loss of hydrogen bromide)
- Br.C/C=C\[C@H](Br)S[C@@H](F)CC: barrier 57.4 ± 0.8 kcal/mol, ΔE 22.5 ± 0.8 kcal/mol  (loss of hydrogen bromide)
- Br.C/C=C/[C@H](Br)S[C@@H](F)CC: barrier 58.5 ± 0.8 kcal/mol, ΔE 21.0 ± 0.8 kcal/mol  (loss of hydrogen bromide)
- C/C=C/S[C@@H](Br)C[C@H](C)Br.F: barrier 69.4 ± 0.8 kcal/mol, ΔE 12.7 ± 0.8 kcal/mol  (loss of hydrogen fluoride)
- CC(Br)/C=C/Br.CCC(F)S: barrier 72.5 ± 2.1 kcal/mol, ΔE 25.7 ± 0.8 kcal/mol
- CC[C@H](F)SC[C@@H](Br)[C@H](C)Br: barrier 100.5 ± 2.1 kcal/mol, ΔE 1.6 ± 0.8 kcal/mol

**C=C(C#C/C(N)=C\N)CS**
- C=C(C=C=C(N)C=N)CS: barrier 42.5 ± 0.7 kcal/mol, ΔE -2.3 ± 0.7 kcal/mol  ([1,5] hydrogen shift)
- CC1(C#C/C(N)=C\N)CS1: barrier 49.3 ± 2.1 kcal/mol, ΔE -1.9 ± 0.7 kcal/mol
- C=C=C=C/C(N)=C\N.C=S: barrier 50.2 ± 0.7 kcal/mol, ΔE 37.3 ± 0.7 kcal/mol

**CCC(C)SC(=N)N**
- C=CCC.NC(N)=S: barrier 47.0 ± 0.6 kcal/mol, ΔE 12.7 ± 0.6 kcal/mol
- C/C=C\C.NC(N)=S: barrier 47.5 ± 0.6 kcal/mol, ΔE 11.2 ± 0.6 kcal/mol
- CCC(C)S.N=C=N: barrier 58.1 ± 0.6 kcal/mol, ΔE 22.3 ± 0.6 kcal/mol
- CCC(C)S.N#CN: barrier 64.4 ± 0.6 kcal/mol, ΔE 18.8 ± 0.6 kcal/mol
- C/C=C/C.N=C(N)S: barrier 66.3 ± 0.6 kcal/mol, ΔE 23.1 ± 0.6 kcal/mol
- CCC(C)SC#N.N: barrier 67.9 ± 0.6 kcal/mol, ΔE 11.2 ± 0.6 kcal/mol  (loss of ammonia)